Calculated reactions, lowest barriers found (gas phase, electronic energies; relative to separate molecules; ±0.8 kcal/mol)

reaction, barrier, reaction energy (kcal/mol)
CCC(F)=C=N.N#CSCC=O>>C/C=C(\F)C(=N)C(O)CSC#N  24  -42
C=C(Cl)CNO.SCC1=CNC1>>ONC[C@H](Cl)C[C@@]1(CS)C=NC1  29  -33
C=C(Cl)CNO.SCC1=CNC1>>ONC[C@H](Cl)C[C@@H]1NC=C1CS  33  -28